Lowest calculated barriers found (electronic energies, gas phase; from a machine-learned potential)

reactant: C=C1S[C@@H](C)[C@@H]1CC
product: C=CC(CC)C(=C)S
reaction energy: 7.1 ± 0.6 kcal/mol
barrier: 54.5 ± 2.1 kcal/mol

reactant: C=C1S[C@@H](C)[C@@H]1CC
product: CC[C@@H]1CC(=S)[C@H]1C
reaction energy: 3.2 ± 0.6 kcal/mol
barrier: 55.1 ± 2.1 kcal/mol

reactant: C=C1S[C@@H](C)[C@@H]1CC
product: C=CC(CC)C(C)=S
reaction energy: 3.3 ± 0.6 kcal/mol
barrier: 61.0 ± 2.1 kcal/mol